Lowest calculated barriers found (gas phase, electronic energies; relative to separate molecules; machine-learned potential, ±4 kJ/mol)

Reactant: C=COC.N#C/C=C\c1ccc(F)cc1
Product: CO[C@H]1CN=C=C[C@@H]1c1ccc(F)cc1
Reaction energy: 101 kJ/mol
Barrier: 205 kJ/mol